Computed reactions, easiest found (gas phase, electronic energies; reactants and products apart; machine-learned potential)

COC(=O)/C=C\OC(C)=O.[N-]=[N+]=N

| product | barrier (kcal/mol) | reaction energy (kcal/mol) | kind |
|---|---|---|---|
| COC(=O)[C@@H]1N=NN[C@@H]1OC(C)=O | 19.3 ± 0.9 | -25.4 ± 0.9 | [3+2] cycloaddition |
| COC(=O)C(COC(C)=O)N=[N+]=[N-] | 34.1 ± 0.9 | -17.0 ± 0.9 | addition |

---

NC1=NCC(=O)N1CO

| product | barrier (kcal/mol) | reaction energy (kcal/mol) | kind |
|---|---|---|---|
| C=O.NC1=NCC(O)=N1 | 32.1 ± 0.7 | 30.9 ± 0.7 | loss of formaldehyde |
| C=O.NC1=NC(=O)CN1 | 51.1 ± 0.6 | 23.1 ± 0.6 | loss of formaldehyde |
| C=O.NC1=NCC(=O)N1 | 62.2 ± 0.6 | 22.0 ± 0.6 | loss of formaldehyde |
| N=C=NCC(=O)NCO | 71.9 ± 0.6 | 20.7 ± 0.6 |  |
| N=C=NC/C(O)=N/CO | 74.5 ± 0.7 | 35.9 ± 0.6 |  |
| Nc1ncc(O)n1CO | 83.2 ± 0.6 | 17.4 ± 0.6 | [1,3] hydrogen shift |

---

CC1=C/C(=C/N)N1

| product | barrier (kcal/mol) | reaction energy (kcal/mol) | kind |
|---|---|---|---|
| CC(=N)C=C=CN | 34.4 ± 0.5 | -5.3 ± 0.5 | ring opening |
| CC1C=C(C=[NH2+])[N-]1 | 60.5 ± 0.5 | 38.4 ± 2.1 | [1,2] hydrogen shift |
| CC1=N[C@@H]2[C@H](N)[C@H]12 | 61.0 ± 0.6 | 13.0 ± 0.5 |  |
| CC1=CC(CN)=N1 | 75.5 ± 0.5 | 24.5 ± 0.5 | [1,3] hydrogen shift |